Dissociation: 7 computed examples (electronic energies, gas phase; products in contact; closed-shell steps only; machine-learned potential)

(barrier, reaction energy; kcal/mol)
C[C@@H]1NN=C(OO)[C@]1(O)Br>>C[C@@H]1[NH+]=NC(=O)[C@]1(O)Br.[OH-]  12 ± 1  5 ± 2
CC(=O)SOOO>>CC(=O)[S+]=O.[O-]O  5 ± 1  0 ± 1
O=S(=O)([O-])OCO>>O=S(=O)=O.[O-]CO  75 ± 2  73 ± 2
NC(O)(Cl)CSCO>>[Cl-].[NH2+]=C(O)CSCO  11 ± 1  -2 ± 1
O=S(=O)([O-])OC[SiH3]>>O=S(=O)=O.[O-]C[SiH3]  78 ± 2  71 ± 2
C[Si](C)(C)COS(=O)(=O)[O-]>>C[Si](C)(C)C[O-].O=S(=O)=O  75 ± 2  66 ± 2
N#CC#CSC(N)N>>N#CC#C[S-].NC=[NH2+]  3 ± 1  -6 ± 1